Easiest reactions found, calculated (gas phase, electronic energies; reactants and products apart; closed-shell steps only; from a machine-learned potential, ±0.03 eV)

From CC(=O)F.CN=[N+]=[N-]
- CN1N=NC(C)(F)O1: ΔE 0.91 eV   Ea = 1.68 eV
- CC(=O)N(C)/N=N\F: ΔE 1.17 eV   Ea = 1.99 eV
- C/N=N/N(F)C(C)=O: ΔE 2.00 eV   Ea = 2.76 eV

From CN/C=C(/C)N.Cc1n/c(=N/S)oo1
- CNCC(C)(N)S/N=c1/nc(C)oo1: ΔE -0.98 eV   Ea = 0.79 eV
- C=C1N=C(NS)OO1.CNCC(C)=N: ΔE 0.56 eV   Ea = 1.11 eV

From FB(F)F.O=C(F)CC1CC1
- F[B-](F)(F)[OH+]C1(F)CC12CC2: ΔE 1.35 eV   Ea = 4.40 eV
- FC/C(=[O+]/[B-](F)(F)F)C1CC1: ΔE 0.23 eV   Ea = 4.46 eV

From C=CC(=S)C(O)(Cl)C=O
- C=C/C(S)=C(\O)Cl.[C-]#[O+]: ΔE 0.10 eV   Ea = 1.59 eV
- C=CC(=S)C(=O)C=O.Cl: ΔE 0.59 eV   Ea = 1.78 eV
- O/C(Cl)=C\OCC=C=S: ΔE 1.09 eV   Ea = 2.29 eV
- O[C@]1(Cl)C2=CCO[C@@H]1S2: ΔE 2.35 eV   Ea = 2.88 eV
- C=CC(=S)C(=O)Cl.[C-]#[O+].[H][H]: ΔE 1.04 eV   Ea = 2.90 eV
- C[C@H]1O[C@@](Cl)(C=O)C1=S: ΔE 0.51 eV   Ea = 3.20 eV

From O=C(F)CCO.[SiH4]
- F[SiH3].O=CCCO: ΔE -1.29 eV   Ea = 1.74 eV
- OCCC(F)O[SiH3]: ΔE -1.27 eV   Ea = 1.74 eV
- O=C(F)CCO[SiH3].[H][H]: ΔE -0.64 eV   Ea = 1.84 eV

From C/N=C(/C)C(C)(F)CCBr
- C/N=C(C)\C(C)=C/CBr.F: ΔE 0.45 eV   Ea = 2.53 eV
- C=N[C]C.CC(F)CCBr: ΔE 2.17 eV   Ea = 3.77 eV

From BC.O=C(F)COC(F)(F)F
- CBF.O=CCOC(F)(F)F: ΔE -1.67 eV   Ea = 0.66 eV
- BF.CC(=O)COC(F)(F)F: ΔE -1.42 eV   Ea = 1.36 eV
- CBOC(F)(F)F.CC(=O)F: ΔE -2.55 eV   Ea = 2.28 eV
- CBOCC(=O)F.FC(F)F: ΔE -1.92 eV   Ea = 2.86 eV

From CC/C=C\N=N.C[C@]12CC[C@H]1S2
- CC/C=C\N=N\[C@@]1(C)CC[C@H]1S: ΔE -1.05 eV   Ea = 1.67 eV